Calculated start, saddle point and product (electronic energies, gas phase; ±0.6 kcal/mol)

CCN=C=C(C)NN → C=C.CC(C#N)NN (loss of ethylene)

19
reactant, positions in Å
C 1.62 1.99 0.20
C 1.12 2.00 -1.23
N 0.10 0.99 -1.56
C -0.15 0.08 -0.77
C -0.45 -0.91 0.05
C 0.23 -2.24 0.00
N -1.43 -0.73 1.08
N -2.57 -1.56 0.83
H 2.35 2.79 0.34
H 2.09 1.04 0.44
H 0.80 2.15 0.89
H 1.94 1.85 -1.93
H 0.68 2.97 -1.48
H 0.92 -2.29 -0.84
H -0.51 -3.03 -0.10
H 0.78 -2.41 0.93
H -1.69 0.25 1.13
H -3.20 -1.11 0.17
H -3.05 -1.68 1.71

19
transition state, 37 kcal/mol above the reactant
C 1.30 1.67 0.25
C 0.97 2.22 -1.01
N -0.31 0.90 -2.02
C -0.44 0.02 -1.24
C -0.23 -0.62 -0.02
C 0.63 -1.85 0.04
N -1.25 -0.53 0.98
N -2.17 -1.62 0.90
H 2.32 1.33 0.38
H 0.67 0.56 0.30
H 0.89 2.17 1.12
H 1.67 2.16 -1.83
H 0.23 3.00 -1.09
H 1.42 -1.80 -0.71
H 0.04 -2.75 -0.13
H 1.07 -1.92 1.03
H -1.72 0.36 0.91
H -2.91 -1.41 0.23
H -2.59 -1.73 1.81

19
product, -9 kcal/mol relative to the reactant
C 1.78 2.64 0.46
C 1.15 2.64 -0.71
N -0.84 0.14 -2.27
C -0.50 -0.27 -1.24
C -0.13 -0.76 0.10
C 0.55 -2.12 0.01
N -1.28 -0.80 0.99
N -2.32 -1.60 0.42
H 2.74 2.17 0.58
H 0.56 -0.03 0.53
H 1.36 3.12 1.33
H 1.57 2.16 -1.58
H 0.19 3.11 -0.84
H 1.43 -2.07 -0.63
H -0.14 -2.85 -0.39
H 0.85 -2.43 1.01
H -1.61 0.15 1.14
H -2.91 -1.06 -0.21
H -2.88 -1.96 1.17

Changing bonds at start, saddle and product (Å; atoms numbered as listed): C1–H10 1.09, 1.27, 2.94; C2–N3 1.47, 2.10, 3.56; C5–H10 3.23, 1.52, 1.09